Calculated reaction path (gas phase, no zero-point energy; from a machine-learned potential, ±3 kJ/mol)

CC1=CCSC(=O)NC1 → CC1=CCSC(O)=NC1 ([1,3] hydrogen shift)

Reactant (Å):
C 2.21 -0.33 -0.43
C 0.72 -0.19 -0.50
C -0.10 -1.20 -0.77
C -1.59 -1.03 -0.75
S -2.27 -0.83 0.94
C -1.36 0.43 1.81
O -1.70 0.60 2.97
N -0.36 1.16 1.25
C 0.12 1.14 -0.13
H 2.52 -1.34 -0.66
H 2.57 -0.08 0.57
H 2.70 0.35 -1.12
H 0.29 -2.19 -0.96
H -2.10 -1.92 -1.11
H -1.92 -0.19 -1.36
H 0.03 1.82 1.89
H 0.88 1.92 -0.19
H -0.68 1.42 -0.81

Transition state (Å), 173 kJ/mol above it:
C 2.23 -0.38 -0.50
C 0.75 -0.19 -0.52
C -0.11 -1.20 -0.74
C -1.59 -1.01 -0.68
S -2.21 -0.94 1.04
C -1.34 0.42 1.65
O -1.57 0.83 2.85
N -0.43 1.21 1.13
C 0.22 1.18 -0.18
H 2.51 -1.41 -0.73
H 2.63 -0.12 0.48
H 2.71 0.28 -1.23
H 0.27 -2.20 -0.90
H -2.12 -1.86 -1.11
H -1.92 -0.11 -1.19
H -0.65 1.63 2.37
H 1.04 1.89 -0.13
H -0.47 1.53 -0.95

Product (Å), at +45 kJ/mol:
C 2.24 -0.36 -0.55
C 0.76 -0.19 -0.57
C -0.09 -1.21 -0.77
C -1.57 -1.01 -0.72
S -2.20 -0.74 0.97
C -1.17 0.56 1.60
O -1.54 0.73 2.89
N -0.25 1.28 1.12
C 0.21 1.17 -0.26
H 2.53 -1.39 -0.74
H 2.64 -0.06 0.42
H 2.71 0.27 -1.30
H 0.28 -2.22 -0.91
H -2.10 -1.90 -1.03
H -1.90 -0.19 -1.35
H -0.98 1.45 3.21
H 0.99 1.92 -0.39
H -0.60 1.44 -0.95

Bond lengths, start to saddle to product (Å; atoms in order): N8-H16 1.01, 1.33, 2.22; O7-H16 2.38, 1.31, 0.97